Loss of hydrogen bromide, calculated (electronic energies, gas phase; closed-shell steps only)

(barrier; kcal/mol)
ClC1(Br)C=CCO1 → Br.Clc1ccco1: 24.6 ± 0.5
C[C@@H](S)/C(Br)=C(\Br)[C@@](C)(O)Br → Br.CC(=O)/C(Br)=C(\Br)C(C)S: 27.6 ± 0.8
CC1CN=NSO/C1=N/OBr → Br.CC1=C(N=O)OSN=NC1: 31.2 ± 2.2
CC(C)(Br)P(CN)N[SiH3] → Br.C=C(C)P(CN)N[SiH3]: 38.6 ± 0.7
C[C@@H](S)/C(Br)=C(\Br)[C@@](C)(O)Br → Br.C/C(O)=C(Br)\C(Br)=C(/C)S: 40.5 ± 0.8
CC1(C)CCCC1(C)Br → Br.C=C1CCCC1(C)C: 40.7 ± 0.6
C=C(C)C(C)(Br)C(O)O → Br.C=C(C)C(=C)C(O)O: 41.9 ± 0.6
C=C(C)C(C)(Br)C(O)O → Br.C=C(C)C(C)=C(O)O: 51.1 ± 0.6
CC#CC([SiH3])CBr → Br.C=C([SiH3])C#CC: 55.0 ± 0.6
C=C(F)[C@@](C)(Br)[C@](C)(O)OC → Br.C=C(F)C(=C)C(C)(O)OC: 57.3 ± 0.8
C=NCCBr → Br.C=CN=C: 59.6 ± 0.5
C=C1C=C(Br)CCC1 → Br.C=C1C=C=CCC1: 84.8 ± 2.1